Calculated reactions, lowest barriers found (gas phase, no zero-point energy; relative to the pair in contact; products in contact; ±3 kJ/mol)

CC(=O)[O-].CC(Br)C1CC1

| product | barrier (kJ/mol) | reaction energy (kJ/mol) |
|---|---|---|
| CC(=O)OC(C)C1CC1.[Br-] | 63 | -57 |
| C=CC1CC1.CC(=O)O.[Br-] | 86 | -8 |
| [CH2-][C@@H](COC(C)=O)[C@H](C)Br | 216 | 196 |


CC(=O)[O-].SCCBr

| product | barrier (kJ/mol) | reaction energy (kJ/mol) |
|---|---|---|
| CC(=O)O.[S-]CCBr | 2 | -11 |


CC(=O)[O-].CCCBr

| product | barrier (kJ/mol) | reaction energy (kJ/mol) |
|---|---|---|
| CCCOC(C)=O.[Br-] | 49 | -72 |
| C=CC.CC(=O)O.[Br-] | 83 | -22 |


CC(=O)[O-].CC(Br)c1ccc(Cl)cc1

| product | barrier (kJ/mol) | reaction energy (kJ/mol) |
|---|---|---|
| CC(=O)OC(C)c1ccc(Cl)cc1.[Br-] | 56 | -63 |
| C=Cc1ccc(Cl)cc1.CC(=O)O.[Br-] | 98 | -31 |
| C=C([O-])O[C@@]1([C@@H](C)Br)C=CC(Cl)=CC1 | 303 | 227 |
| COC(C)=O.Clc1ccc([CH-]Br)cc1 | 382 | 196 |


CC#[O+].COC(=O)C(C)Br

| product | barrier (kJ/mol) | reaction energy (kJ/mol) |
|---|---|---|
| C=C=O.C[OH+]C(=O)C(C)Br | 138 | 84 |


BrCCOc1ccccc1.CC#[O+]

| product | barrier (kJ/mol) | reaction energy (kJ/mol) |
|---|---|---|
| CC1=[O+][C@H]2C=C[C@]1(OCCBr)C=C2 | 119 | 82 |